Reactions found by calculation (gas phase, electronic energies; reactants and products apart; closed-shell steps only; machine-learned potential)

C[BH2:2].F[CH:1]1CN1>>C[BH:2][C:1]1(F)CN1.[H:3][H:4]
broken C1-H3, B2-H4; formed C1-B2, H3-H4
ΔE -1.7 ± 0.4 kcal/mol, barrier 22.6 ± 0.4 kcal/mol

C[BH2:2].FC1N[CH2:1]1>>C[BH:2][C@@H:1]1N[C@@H]1F.[H:3][H:4]
broken C1-H3, B2-H4; formed C1-B2, H3-H4
ΔE -1.5 ± 0.4 kcal/mol, barrier 23.8 ± 0.4 kcal/mol

F[CH:1]1CN1.[CH3:2][BH2:3]>>F[C:1]1([BH2:3])CN1.[CH4:2]
broken C1-H4, C2-B3; formed C1-B3, H4-C2
ΔE -5.3 ± 0.4 kcal/mol, barrier 29.2 ± 0.4 kcal/mol

C1N[CH:1]1[F:2].C[BH2:3]>>C1N[CH2:1]1.C[BH:3][F:2]
broken C1-F2, B3-H4; formed C1-H4, F2-B3
ΔE -53.0 ± 0.4 kcal/mol, barrier 29.5 ± 0.4 kcal/mol

C[BH2:3].F[CH:2]1N[CH2:1]1>>C[BH:3][CH:2](F)N[CH3:1]
broken C1-C2, B3-H4; formed C1-H4, C2-B3
ΔE -40.8 ± 0.4 kcal/mol, barrier 31.7 ± 0.4 kcal/mol

C[BH2:4].F[CH:3]1[CH2:1][NH:2]1>>C[BH-:4]([NH+:2]=[CH2:1])[CH2:3]F
broken C1-C3, N2-C3, B4-H5; formed N2-B4, C3-B4, C3-H5
ΔE -46.8 ± 0.4 kcal/mol, barrier 34.3 ± 0.4 kcal/mol

* * *

C[BH2:2].FC(F)(F)C1N[CH2:1]1>>C[BH:2][C@@H:1]1N[C@H]1C(F)(F)F.[H:3][H:4]
broken C1-H3, B2-H4; formed C1-B2, H3-H4
ΔE -2.5 ± 0.6 kcal/mol, barrier 22.0 ± 0.6 kcal/mol

C[BH2:3].FC(F)(F)[CH:2]1N[CH2:1]1>>C[BH:3][CH:2](N[CH3:1])C(F)(F)F
broken C1-C2, B3-H4; formed C1-H4, C2-B3
ΔE -37.6 ± 0.6 kcal/mol, barrier 31.7 ± 0.6 kcal/mol

C[BH2:3].F[C:1](F)(C1CN1)[F:2]>>C[BH:3][F:2].F[CH:1](F)C1CN1
broken C1-F2, B3-H4; formed C1-H4, F2-B3
ΔE -44.0 ± 0.6 kcal/mol, barrier 50.2 ± 0.6 kcal/mol

* * *

C[BH2:3].OC[CH:2]1N[CH2:1]1>>C[BH:3][CH:2](CO)N[CH3:1]
broken C1-C2, B3-H4; formed C1-H4, C2-B3
ΔE -34.5 ± 0.5 kcal/mol, barrier 32.7 ± 0.5 kcal/mol

C[BH2:3].OC[CH:2]1N[CH2:1]1>>C[BH:3][CH2:1]N[CH2:2]CO
broken C1-C2, B3-H4; formed C1-B3, C2-H4
ΔE -35.6 ± 0.5 kcal/mol, barrier 33.8 ± 0.5 kcal/mol

C[BH2:3].OC[CH:2]1C[NH:1]1>>C[BH2-:3][C:2]1(CO)C[NH2+:1]1
broken C2-H4; formed N1-H4, C2-B3
ΔE -8.0 ± 0.5 kcal/mol, barrier 39.3 ± 0.5 kcal/mol

C[BH2:3].OC[CH:2]1N[CH2:1]1>>C[BH2-:3][CH:2](CO)[NH+]=[CH2:1]
broken C1-C2; formed C2-B3
ΔE -11.2 ± 0.5 kcal/mol, barrier 47.2 ± 0.5 kcal/mol

* * *

C[BH2:2].NCC1N[CH2:1]1>>C[BH:2][C@H:1]1N[C@@H]1CN.[H:3][H:4]
broken C1-H3, B2-H4; formed C1-B2, H3-H4
ΔE -3.3 ± 0.5 kcal/mol, barrier 20.6 ± 0.5 kcal/mol

C[BH2:3].NC[CH:2]1N[CH2:1]1>>C[BH2-:3][CH2:1]/[NH+]=[CH:2]\CN
broken C1-C2; formed C1-B3
ΔE -10.1 ± 0.5 kcal/mol, barrier 33.8 ± 0.5 kcal/mol

* * *

C[BH2:3].O=[C:1](C1CN1)[OH:2]>>C[BH:3][OH:2].O=[CH:1]C1CN1
broken C1-O2, B3-H4; formed C1-H4, O2-B3
ΔE -29.2 ± 0.6 kcal/mol, barrier 16.6 ± 0.6 kcal/mol

C[BH2:3].O=C(O)[CH:2]1N[CH2:1]1>>C[BH:3][CH2:1]N[CH2:2]C(=O)O
broken C1-C2, B3-H4; formed C1-B3, C2-H4
ΔE -34.5 ± 0.6 kcal/mol, barrier 38.7 ± 0.6 kcal/mol

* * *

C[BH2:3].ClC[CH:2]1N[CH2:1]1>>C[BH:3][CH2:1]N[CH2:2]CCl
broken C1-C2, B3-H4; formed C1-B3, C2-H4
ΔE -36.4 ± 0.5 kcal/mol, barrier 34.3 ± 0.5 kcal/mol

C1NC1[CH2:1][Cl:2].C[BH2:3]>>C1NC1[CH3:1].C[BH:3][Cl:2]
broken C1-Cl2, B3-H4; formed C1-H4, Cl2-B3
ΔE -39.7 ± 0.5 kcal/mol, barrier 41.0 ± 0.5 kcal/mol

* * *

C1C[NH:1]1.C[P:3](C)(C)=[CH2:2]>>C[P:3](C)(C)([N:1]1CC1)[CH3:2]
broken N1-H4; formed N1-P3, H4-C2
ΔE -11.2 ± 0.6 kcal/mol, barrier 16.3 ± 0.6 kcal/mol

C1[NH:1][CH2:2]1.C[P:4](C)(C)=[CH2:3]>>C[P:4]1(C)(C)[NH:1]C[CH2:2][CH2:3]1
broken N1-C2; formed N1-P4, C2-C3
ΔE -45.2 ± 0.6 kcal/mol, barrier 52.9 ± 2.1 kcal/mol

* * *

C[P:3](C)(C)=[CH2:2].OC1C[NH:1]1>>C[P:3](C)(C)([N:1]1CC1O)[CH3:2]
broken N1-H4; formed N1-P3, H4-C2
ΔE -13.0 ± 0.6 kcal/mol, barrier 10.8 ± 0.6 kcal/mol

C[P:3](C)(C)=[CH2:2].O[CH:1]1CN1>>C[P:3](C)(C)([C:1]1(O)CN1)[CH3:2]
broken C1-H4; formed C1-P3, H4-C2
ΔE 0.1 ± 0.6 kcal/mol, barrier 36.1 ± 0.6 kcal/mol

C1N[CH:1]1[OH:2].C[P:4](C)(C)=[CH2:3]>>C[P:4](C)(C)([OH:2])[CH2:3][CH:1]1CN1
broken C1-O2; formed C1-C3, O2-P4
ΔE -28.1 ± 0.6 kcal/mol, barrier 61.1 ± 0.7 kcal/mol

* * *

C(C[OH:1])C1CN1.C[P:3](C)(C)=[CH2:2]>>C[P:3](C)(C)([O:1]CCC1CN1)[CH3:2]
broken O1-H4; formed O1-P3, H4-C2
ΔE -20.5 ± 0.8 kcal/mol, barrier 3.4 ± 0.8 kcal/mol

* * *

C[P:3](C)(C)=[CH2:2].O=C(O)CC1C[NH:1]1>>C[P:3](C)(C)([N:1]1CC1CC(=O)O)[CH3:2]
broken N1-H4; formed N1-P3, H4-C2
ΔE -11.2 ± 0.8 kcal/mol, barrier 11.8 ± 0.9 kcal/mol

C[P:3](C)(C)=[CH2:2].O=C(O)C[CH:1]1CN1>>C[P:3](C)C.O=C(O)C[C:1]1([CH3:2])CN1
broken C1-H4, C2-P3; formed C1-C2, H4-C2
ΔE -29.6 ± 0.8 kcal/mol, barrier 61.9 ± 0.8 kcal/mol

* * *

O[N+](=[O:3])[O-:4].c1cc(CC2CN2)[cH:2][cH:1]c1>>ON1[O:3][C@@H:1]2C=CC=C(C[C@@H]3CN3)[C@@H:2]2[O:4]1
formed C1-O3, C2-O4
ΔE 23.3 ± 1.0 kcal/mol, barrier 42.9 ± 1.0 kcal/mol

* * *

C[N+](=[CH2:4])[O-:5].OB(C1[CH2:1][NH:2]1)[OH:3]>>CN1[CH2:4][O:3]B(O)C([NH2:2])[CH2:1][O:5]1
broken C1-N2, O3-H6; formed C1-O5, N2-H6, O3-C4
ΔE -29.7 ± 0.7 kcal/mol, barrier 49.4 ± 0.8 kcal/mol

C=[N+](C)[O-:5].O[B:4](O)[CH:3]1[CH2:1][NH:2]1>>C=[N+](C)[O:5][B-:4](O)(O)[CH2:1][CH:3]=[NH:2]
broken C1-N2, C3-B4; formed C1-B4, B4-O5
ΔE -18.5 ± 0.7 kcal/mol, barrier 52.4 ± 2.1 kcal/mol

C=[N+](C)[O-:6].O[B:4]([CH:3]1[CH2:1][NH:2]1)[OH:5]>>C=[N+](C)[O:6][B:4](O)[O-:5].[CH2:1]=[CH:3][NH2:2]
broken C1-N2, C3-B4, O5-H7; formed N2-H7, B4-O6
ΔE -9.2 ± 0.7 kcal/mol, barrier 54.8 ± 2.1 kcal/mol

C=[N+:3]([CH3:4])[O-:5].OB(C1C[NH:1]1)[OH:2]>>C=[N:3][OH:5].OB(C1C[NH+:1]1[CH3:4])[O-:2]
broken O2-H6, N3-C4; formed N1-C4, H6-O5
ΔE 23.5 ± 0.7 kcal/mol, barrier 60.9 ± 0.7 kcal/mol

C=[N+:2]([CH3:3])[O-:4].OB(C1CN1)[OH:1]>>C=[N:2][OH:4].OB(C1CN1)[O:1][CH3:3]
broken O1-H5, N2-C3; formed O1-C3, H5-O4
ΔE 1.9 ± 0.7 kcal/mol, barrier 78.2 ± 0.7 kcal/mol